Calculated barriers (electronic energies, gas phase; relative to separate molecules; closed-shell steps only)

product, barrier (eV)

Start: CN[Si@]1(O)SC[C@@H]1C
C=CC.CN[Si](O)=S	1.27 ± 0.02
CN[Si](=O)C(C)CS	1.76 ± 0.02
CCCS[Si](=O)NC	2.37 ± 0.02
CCCS/[Si](O)=N/C	3.14 ± 0.02

Start: CC#CO/C(=C\N)CCl
CC=C=O.NC=C=CCl	2.00 ± 0.03
C#CC.N=CC(=O)CCl	2.51 ± 0.03
C=C=C1OC1(CN)CCl	3.22 ± 0.03

Start: BC(N)C(C)(C)NO
CC(C)([BH2-]C=[NH2+])NO	1.10 ± 0.03

Start: C1CC(C2CN2)C1.CP(C)C
CP(C)CC(CN)C1CCC1	3.53 ± 0.09

Start: COC1(O)NN1[SiH3]
COC(=O)NN[SiH3]	1.29 ± 0.02
COC(=O)N(N)[SiH3]	1.37 ± 0.02
CO/C(O)=[N+](\[NH-])[SiH3]	1.41 ± 0.02
CO.O=C1NN1[SiH3]	1.91 ± 0.02

Start: CC1=CC1(C)F.CCC(=N)NO
CC/C(=N/O)N[C@]1(C)C[C@]1(C)F	1.55 ± 0.04
CCC(=N)N(O)[C@H]1[C@H](C)[C@]1(C)F	3.22 ± 0.04

Start: C=C(CN)NC.NCOC=O
C=C(CN)N(C)C=O.NCO	2.06 ± 0.03
C=C(CN)N(C)C(O)OCN	2.13 ± 0.03

Start: C=CN(C)C.O=C(O)CC1CN1
C[C@H](OC(=O)C[C@@H]1CN1)N(C)C	0.55 ± 0.04
C=CN(C)C.OC(O)=CC1CN1	1.79 ± 0.04
CN(C)CCN1CC1CC(=O)O	3.15 ± 0.04

Start: C=[N+]=[N-].CC(=O)NC1CN1
CC(=O)CNC1CN1.N#N	1.25 ± 0.03
CC(=O)NC1CN1C.N#N	1.57 ± 0.03
C=NN=C.CC(=O)NC=N	1.93 ± 0.03
C=N.C=N/N=C/NC(C)=O	2.15 ± 0.09
C=[N+]=NC(C[NH-])NC(C)=O	2.29 ± 0.09

Start: C=CCC1(C)C[OH+]1
C=CC[C+](C)CO	0.47 ± 0.01

Start: C=CC(=C)C.N#CC1CN1
CC1=CCC(C2CN2)=NC1	1.27 ± 0.03
C/C=C(/C)C[C@H]1N[C@H]1C#N	2.48 ± 0.03
CC1=CCCC(C#N)NC1	2.74 ± 0.09

Start: COC(=O)C1CN1
C=[NH+]/C=C(\[O-])OC	1.92 ± 0.02
C=[NH+]/C=C(/[O-])OC	1.98 ± 0.02
COC(=O)CC=N	2.56 ± 0.09
CO[C@]1(O)[C@H]2CN21	2.89 ± 0.02
COC(=O)C(C)=N	2.96 ± 0.09
CO/C(O)=C/C=N	3.05 ± 0.09
C=NCC(=O)OC	3.26 ± 0.02
CO/C(O)=C1/CN1	3.45 ± 0.02
CO.O=C1C2CN12	3.53 ± 0.02